Calculated reactions, lowest barriers found (gas phase, electronic energies; reactants and products apart; from a machine-learned potential)

# CCOC(CS)=C1CC1
→ CCOC1(C2CC2)CS1: Ea = 172 ± 3 kJ/mol, reaction energy -51 ± 3 kJ/mol
→ C=C.O=C(CS)C1CC1: Ea = 207 ± 3 kJ/mol, reaction energy -19 ± 3 kJ/mol  (loss of ethylene)
→ C=C(OCC)C1=CC1.S: Ea = 267 ± 9 kJ/mol, reaction energy 135 ± 3 kJ/mol  (loss of hydrogen sulfide)
→ C=C/C=C(\CS)OCC: Ea = 353 ± 3 kJ/mol, reaction energy -81 ± 3 kJ/mol

* * *

# C/N=C(\C)C#N.CSCC(=O)S
→ CNC(C)(C#N)O/C(S)=C/SC: Ea = 118 ± 4 kJ/mol, reaction energy 28 ± 4 kJ/mol  (addition)
→ CNC(C)=C=NSC(=O)CSC: Ea = 156 ± 9 kJ/mol, reaction energy 73 ± 4 kJ/mol  (addition)
→ C/N=C(\C)C(=N)O/C(S)=C/SC: Ea = 160 ± 4 kJ/mol, reaction energy 33 ± 4 kJ/mol  (addition)
→ CSCC(=O)SN(C)C(C)=C=N: Ea = 241 ± 9 kJ/mol, reaction energy 72 ± 4 kJ/mol  (addition)

* * *

# O=CCN=C=CNO
→ C=COC(C#N)NO: Ea = 113 ± 2 kJ/mol, reaction energy -61 ± 2 kJ/mol  ([3,3] sigmatropic shift)
→ ON/C=C1/N=CCO1: Ea = 175 ± 2 kJ/mol, reaction energy -94 ± 2 kJ/mol
→ O=CC/N=C/C=N/O: Ea = 214 ± 2 kJ/mol, reaction energy -113 ± 2 kJ/mol  ([1,3] hydrogen shift)
→ O=CC[N+]#CCN[O-]: Ea = 277 ± 2 kJ/mol, reaction energy 97 ± 2 kJ/mol  ([1,3] hydrogen shift)
→ N=C=C=NCC=O.O: Ea = 289 ± 2 kJ/mol, reaction energy -38 ± 2 kJ/mol  (loss of water)

* * *

# CC1=C(O)NC(=O)C1(C)Cl
→ CC1=C(C)C(O)(Cl)NC1=O: Ea = 91 ± 3 kJ/mol, reaction energy -28 ± 3 kJ/mol  ([1,3] shift of a group)
→ CC1=C(O)N=C(O)C1(C)Cl: Ea = 230 ± 3 kJ/mol, reaction energy 39 ± 3 kJ/mol  ([1,3] hydrogen shift)
→ C[C@H]1C(=O)NC(=O)[C@@]1(C)Cl: Ea = 248 ± 3 kJ/mol, reaction energy -92 ± 3 kJ/mol  ([1,3] hydrogen shift)
→ CC1=C([OH2+])N=C([O-])C1(C)Cl: Ea = 310 ± 3 kJ/mol, reaction energy 295 ± 3 kJ/mol  ([1,3] hydrogen shift)